Loss of formaldehyde, calculated (electronic energies, gas phase; relative to separate molecules; closed-shell steps only; machine-learned potential)

barrier in kcal/mol
COOC(=C=CCO)C=N | C=O.N=CC(=O)/C=C\CO | 15 ± 1
COP(=O)(OC)OCO.F | C=O.COP(=O)(O)OC.F | 24 ± 1
C/N=N/C(N)(OCO)C(=O)Cl | C/N=N/C(N)(O)C(=O)Cl.C=O | 34 ± 1
OCP1C=CCC1O | C=O.OC1CCC=P1 | 42 ± 1
C=CC(/C=C/C)CO | C=C/C=C/CC.C=O | 44 ± 1
C#CC(C)(OC)N(C)C=S | C=C=C(C)N(C)C=S.C=O | 45 ± 1
C=CC(C#CC)(CO)NOC | C=CC(=C=CC)NOC.C=O | 46 ± 1
COC(C#CCF)OC | C=O.COC=C=CCF | 48 ± 1
C=C(N)C(O)(/C=C/F)OC | C/C(N)=C(O)\C=C\F.C=O | 50 ± 1
COC(C)C(=N)O | C/C=C(/N)O.C=O | 63 ± 1
CCC1(OC)CCOC1 | C=O.CCC1CCOC1 | 88 ± 2
CC1(F)COCN1 | C=O.CCC(=N)F | 92 ± 1
CC[C@]1(C)CSC[C@H]1CO | C=O.CCC1(C)CCSC1 | 93 ± 1
C[C@H](CO)C(=S)[C@H](C)SN | C=O.CCC(=S)C(C)SN | 97 ± 1